Lowest calculated barriers found (electronic energies, gas phase; products apart; closed-shell steps only; machine-learned potential)

reaction, barrier, reaction energy (kcal/mol)
CC(=O)C1CCN=C1C>>CC1=CCC=N1.CC=O  63.7 ± 0.6  +26.7 ± 0.6
CC(=O)C1CCN=C1C>>CC(=O)C1CC=[NH+][C-]1C  78.4 ± 0.6  +40.5 ± 0.6
CC(=O)C1CCN=C1C>>CC1=NCC=C1.CC=O  78.7 ± 0.7  +24.1 ± 0.6
CC(=O)C1CCN=C1C>>C=N/C(C)=C(\C)C(C)=O  96.6 ± 0.7  +22.1 ± 0.6
C=C(N)O/C(N)=C\C>>C=C([NH-])OC(=[NH2+])CC  36.0 ± 0.6  +27.9 ± 0.6
C=C(N)O/C(N)=C\C>>CC(N)=O.CC=C=N  37.4 ± 0.6  -2.1 ± 0.6
C=C(N)O/C(N)=C\C>>C=C=N.CCC(N)=O  38.2 ± 0.6  -2.2 ± 0.6
C=C(N)O/C(N)=C\C>>C=C[C@]1(N)O[C@@]1(C)N  48.4 ± 0.6  +2.5 ± 0.6
C=C(N)O/C(N)=C\C>>C/C=C(/N)CC(N)=O  57.0 ± 0.6  -32.8 ± 0.6
C=C(N)O/C(N)=C\C>>C=C(N)OC(=N)CC  60.5 ± 0.6  -11.2 ± 0.6
COCC(Br)(/C=N\O)CO>>Br.COC/C(=C\N=O)CO  38.4 ± 0.7  +30.2 ± 0.7
COCC(Br)(/C=N\O)CO>>C=O.COC/C(Br)=C\NO  53.9 ± 0.7  +33.8 ± 0.7
COCC(Br)(/C=N\O)CO>>CO.COC/C(Br)=C\N=O  75.8 ± 0.7  +39.6 ± 0.7
COCC(Br)(/C=N\O)CO>>COC.O=N/C=C(/Br)CO  81.0 ± 0.7  +38.7 ± 0.7
COCC(Br)(/C=N\O)CO>>COC.O=N/C=C(\Br)CO  86.2 ± 0.7  +40.3 ± 0.7
CC1CCCCC1=O>>CC1CCCC=C1O  69.7 ± 0.3  +10.6 ± 0.3
CC1CCCCC1=O>>CC1=C(O)CCCC1  73.7 ± 0.3  +9.6 ± 0.3
CC1CCCCC1=O>>C=CCC(C)C(=C)O  77.0 ± 0.4  +32.7 ± 0.3
CC1CCCCC1=O>>C=CCC/C(O)=C/C  77.1 ± 0.4  +32.2 ± 0.3
CC1CCCCC1=O>>C=CCCC(C)C=O  84.1 ± 0.3  +27.8 ± 0.3
CC1CCCCC1=O>>CCCCC(C)=C=O  87.0 ± 0.3  +26.7 ± 0.3